Computed reactions and barriers (gas phase, no zero-point energy; products apart; ±3 kJ/mol)

CCc1cc(=[O:1])[nH:2]c(=O)[nH]1>>CCc1cc([OH:1])[n:2]c(=O)[nH]1
broken N2–H3; formed O1–H3
barrier 184 kJ/mol, ΔE 47 kJ/mol

CCc1cc(=O)[nH:2]c(=[O:1])[nH]1>>CCc1cc(=O)[n:2]c([OH:1])[nH]1
broken N2–H3; formed O1–H3
barrier 208 kJ/mol, ΔE 76 kJ/mol

CCc1c[c:1](=O)[nH:4][c:3](=O)[nH:2]1>>CCC(C=[C:1]=O)=[NH:2].O=[C:3]=[NH:4]
broken C1–N4, N2–C3
barrier 284 kJ/mol, ΔE 247 kJ/mol

CCc1[cH:1]c(=O)[nH]c(=O)[nH:2]1>>CCC1=[N:2]C(=O)NC(=O)[CH2:1]1
broken N2–H3; formed C1–H3
barrier 355 kJ/mol, ΔE 62 kJ/mol

CCc1[nH]c(=O)[nH:2]c(=O)[cH:1]1>>CCC1=[NH+]C([O-])=[N:2]C(=O)[CH2:1]1
broken N2–H3; formed C1–H3
barrier 358 kJ/mol, ΔE 174 kJ/mol